Hydrogen shift, calculated barrier and reaction energy (gas phase, no zero-point energy; closed-shell steps only)

(barrier, reaction energy; kcal/mol)
COC(C)C1COC1 | COC(C)[C-]1C[OH+]C1 | 87.1 ± 0.3 | +83.9 ± 0.3
O=C1CCC(O)CN1 | [O-]C1=CCC(O)C[NH2+]1 | 79.6 ± 0.6 | +39.7 ± 0.6
CC1=C(C)PNN1 | CC1=C(C)[P-]N[NH2+]1 | 48.6 ± 0.5 | +39.1 ± 0.5
CC[C@@]1(F)[C@H]2NO[C@H]2[C@@]1(Cl)Br | CC[C@@]1(F)[C@H]2[NH2+]O[C-]2[C@@]1(Cl)Br | 95.9 ± 0.8 | +69.9 ± 0.8
NC1=N[C@@H]2CCC[C@H](C1)N2 | NC1=N[C@@H]2CC[CH-][C@H](C1)[NH2+]2 | 76.0 ± 0.7 | +72.6 ± 0.7
C/C=C1\C(=O)C[C@@H]2CN[C@]12C | C/C=C1\C(=O)C[C-]2C[NH2+]C12C | 84.5 ± 0.8 | +67.5 ± 0.8
C1=NCNC2CCCN=C12 | C1=NC2=C[N-]C[NH2+]C2CC1 | 63.5 ± 0.7 | +35.2 ± 0.7
CNC1([SiH2]CS)CNNCO1 | CNC1([SiH2]CS)[CH-]N[NH2+]CO1 | 72.8 ± 0.8 | +68.5 ± 0.8
FC1CBCO1 | FC1=[O+]C[BH2-]C1 | 42.9 ± 0.4 | +26.0 ± 0.4
CC1=C(Br)C(C)PO1 | CC1=[O+][P-][C@@H](C)[C@@H]1Br | 45.1 ± 0.6 | +25.2 ± 2.1